[R]CC(=O)CCO (loss of water): computed barriers against R (electronic energies, gas phase; products apart; closed-shell steps only; lowest routes found)

R = trifluoromethoxy: O=C(CCO)COC(F)(F)F → C=CC(=O)COC(F)(F)F.O

| R | barrier (eV) | reaction energy (eV) |
|---|---|---|
| hydroxymethyl | 2.82 ± 0.01 | 0.58 ± 0.01 |
| methyl | 2.75 ± 0.01 | 0.60 ± 0.01 |
| isopropenyl | 2.51 ± 0.02 | 0.61 ± 0.02 |
| acetoxy | 2.62 ± 0.02 | 0.53 ± 0.02 |
| ethyl | 2.74 ± 0.01 | 0.60 ± 0.01 |
| allyl | 2.75 ± 0.02 | 0.59 ± 0.02 |
| silyl | 2.72 ± 0.02 | 0.61 ± 0.02 |
| chloromethyl | 2.46 ± 0.02 | 0.61 ± 0.02 |
| cyanomethyl | 2.75 ± 0.03 | 0.57 ± 0.03 |
| difluoromethyl | 2.51 ± 0.03 | 0.58 ± 0.03 |
| ethynyl | 2.48 ± 0.01 | 0.60 ± 0.01 |
| mercapto | 2.97 ± 0.02 | 0.60 ± 0.02 |
| 2-hydroxyethyl | 2.82 ± 0.02 | 0.59 ± 0.02 |
| cyano | 2.74 ± 0.02 | 0.59 ± 0.02 |
| fluoro | 2.63 ± 0.02 | 0.61 ± 0.02 |
| hydroxy | 2.43 ± 0.01 | 0.58 ± 0.01 |
| propargyl | 2.47 ± 0.02 | 0.59 ± 0.02 |
| acetyl | 2.43 ± 0.02 | 0.56 ± 0.02 |
| amino | 2.48 ± 0.02 | 0.60 ± 0.02 |
| carboxy | 2.80 ± 0.02 | 0.55 ± 0.02 |
| 2-oxopropyl | 2.57 ± 0.02 | 0.61 ± 0.02 |
| trimethylsilyl | 2.79 ± 0.03 | 0.62 ± 0.03 |
| trifluoromethoxy | 2.39 ± 0.03 | 0.59 ± 0.03 |
| trifluoromethyl | 2.68 ± 0.03 | 0.60 ± 0.03 |
| methylthio | 2.70 ± 0.02 | 0.49 ± 0.02 |
| dimethylamino | 2.81 ± 0.03 | 0.60 ± 0.03 |